[R]C1=CCCS1(=O)=O: computed barriers for 6 substituents R (electronic energies, gas phase; closed-shell steps only; lowest routes found; from a machine-learned potential, ±0.7 kcal/mol)

R = cyanomethyl: N#CCC1=CCCS1(=O)=O → C/C=C\C1(CC#N)OS1=O

R,barrier / kcal/mol,reaction energy / kcal/mol
cyanomethyl,88.4,+26.4
chloromethyl,88.7,+25.9
2-thienyl,88.8,+26.5
vinyl,90.2,+26.8
hydroxymethyl,90.7,+26.0
cyclobutyl,91.9,+25.8